Lowest calculated barriers found (gas phase, no zero-point energy; products in contact; closed-shell steps only; from a machine-learned potential)

reactant: [NH2+]=CCS
product: SC1C[NH2+]1
barrier: 58.5 ± 0.3 kcal/mol
reaction energy: 16.2 ± 0.3 kcal/mol

reactant: [NH2+]=CCS
product: N[C]C[SH2+]
barrier: 60.6 ± 0.3 kcal/mol
reaction energy: 57.8 ± 0.3 kcal/mol

reactant: [NH2+]=CCS
product: C=[S+]CN
barrier: 65.0 ± 0.3 kcal/mol
reaction energy: 21.1 ± 0.3 kcal/mol

reactant: [NH2+]=CCS
product: CC(=[NH2+])S
barrier: 66.0 ± 0.3 kcal/mol
reaction energy: -12.8 ± 0.3 kcal/mol

reactant: [NH2+]=CCS
product: [NH3+]/C=C/S
barrier: 77.1 ± 0.3 kcal/mol
reaction energy: 8.9 ± 0.3 kcal/mol

* * *

reactant: N#Cc1ccc(CC=[NH2+])cc1
product: N#CC1=C[C@@H]2[NH+]=CC[C@H]2C=C1
barrier: 62.5 ± 0.8 kcal/mol
reaction energy: 28.1 ± 0.8 kcal/mol

reactant: N#Cc1ccc(CC=[NH2+])cc1
product: N#CC1=CC/C(=C\C=[NH2+])C=C1
barrier: 72.7 ± 0.8 kcal/mol
reaction energy: 16.8 ± 0.8 kcal/mol

reactant: N#Cc1ccc(CC=[NH2+])cc1
product: C=[NH+]Cc1ccc(C#N)cc1
barrier: 89.7 ± 0.8 kcal/mol
reaction energy: 11.5 ± 0.8 kcal/mol

* * *

reactant: CC(=[NH2+])c1ccco1
product: CC(=N)C1C=CC=[O+]1
barrier: 68.5 ± 0.6 kcal/mol
reaction energy: 39.8 ± 0.6 kcal/mol

reactant: CC(=[NH2+])c1ccco1
product: C=C(N)C1C=CC=[O+]1
barrier: 79.1 ± 0.7 kcal/mol
reaction energy: 42.7 ± 0.6 kcal/mol

reactant: CC(=[NH2+])c1ccco1
product: CC(=[NH2+])C1=CC1C=O
barrier: 86.8 ± 0.6 kcal/mol
reaction energy: 56.6 ± 0.6 kcal/mol

reactant: CC(=[NH2+])c1ccco1
product: C.N=C=C1C=CC=[O+]1
barrier: 99.9 ± 0.6 kcal/mol
reaction energy: 50.9 ± 0.6 kcal/mol

* * *

reactant: COC(=O)CC=[NH2+]
product: CO/C(O)=C\C=[NH2+]
barrier: 53.4 ± 0.5 kcal/mol
reaction energy: 2.7 ± 0.5 kcal/mol

reactant: COC(=O)CC=[NH2+]
product: C[OH+]C(=O)CC=N
barrier: 68.6 ± 0.5 kcal/mol
reaction energy: 53.7 ± 0.5 kcal/mol

reactant: COC(=O)CC=[NH2+]
product: COC(=O)/C=C\[NH3+]
barrier: 74.4 ± 0.5 kcal/mol
reaction energy: 7.1 ± 0.5 kcal/mol

reactant: COC(=O)CC=[NH2+]
product: C=C=[NH2+].COC=O
barrier: 78.0 ± 0.5 kcal/mol
reaction energy: 44.8 ± 0.5 kcal/mol

reactant: COC(=O)CC=[NH2+]
product: COC1=CC([NH3+])O1
barrier: 78.1 ± 0.5 kcal/mol
reaction energy: 48.6 ± 0.5 kcal/mol

reactant: COC(=O)CC=[NH2+]
product: C=O.[NH2+]=CCC=O
barrier: 85.7 ± 0.5 kcal/mol
reaction energy: 27.8 ± 0.5 kcal/mol

* * *

reactant: CC(=[NH2+])OC(F)(F)F
product: CC(=N)[O+]=C(F)F.F
barrier: 47.9 ± 0.6 kcal/mol
reaction energy: 46.8 ± 0.6 kcal/mol

reactant: CC(=[NH2+])OC(F)(F)F
product: CC(=[NH2+])F.O=C(F)F
barrier: 55.6 ± 0.6 kcal/mol
reaction energy: 2.2 ± 0.6 kcal/mol

reactant: CC(=[NH2+])OC(F)(F)F
product: CC#[NH+].OC(F)(F)F
barrier: 59.9 ± 0.6 kcal/mol
reaction energy: 18.5 ± 0.6 kcal/mol

* * *

reactant: [NH2+]=CCB(O)O
product: N=CCB(O)[OH2+]
barrier: 60.1 ± 0.4 kcal/mol
reaction energy: 55.0 ± 0.4 kcal/mol

reactant: [NH2+]=CCB(O)O
product: OB1CC(O)[NH2+]1
barrier: 61.6 ± 0.4 kcal/mol
reaction energy: 37.9 ± 0.4 kcal/mol

* * *

reactant: CC(=[NH2+])S
product: CC([NH3+])=S
barrier: 49.5 ± 0.3 kcal/mol
reaction energy: 18.5 ± 0.3 kcal/mol

reactant: CC(=[NH2+])S
product: CC(=N)[SH2+]
barrier: 55.5 ± 0.3 kcal/mol
reaction energy: 41.7 ± 0.3 kcal/mol

reactant: CC(=[NH2+])S
product: C=C([NH3+])S
barrier: 78.3 ± 0.3 kcal/mol
reaction energy: 23.7 ± 0.3 kcal/mol

reactant: CC(=[NH2+])S
product: CC#[NH+].S
barrier: 93.2 ± 0.3 kcal/mol
reaction energy: 33.0 ± 0.3 kcal/mol

* * *

reactant: [NH2+]=C(CC1CO1)C1CC1
product: N=C(CC1C[OH+]1)C1CC1
barrier: 43.3 ± 0.6 kcal/mol
reaction energy: 34.9 ± 0.6 kcal/mol

reactant: [NH2+]=C(CC1CO1)C1CC1
product: [NH2+]=C(/C=C/CO)C1CC1
barrier: 47.7 ± 0.6 kcal/mol
reaction energy: -11.8 ± 0.6 kcal/mol

reactant: [NH2+]=C(CC1CO1)C1CC1
product: OC1C[NH+]=C(C2CC2)C1
barrier: 51.1 ± 0.6 kcal/mol
reaction energy: -27.4 ± 0.6 kcal/mol

reactant: [NH2+]=C(CC1CO1)C1CC1
product: C=C/C=C(\[NH3+])CC1CO1
barrier: 59.4 ± 0.6 kcal/mol
reaction energy: 5.1 ± 0.6 kcal/mol

reactant: [NH2+]=C(CC1CO1)C1CC1
product: CC(=O)CC(=[NH2+])C1CC1
barrier: 60.1 ± 2.1 kcal/mol
reaction energy: -28.8 ± 0.6 kcal/mol